Isomers, calculated energies in kcal/mol (gas phase, electronic energies; best shapes found; machine-learned potential)

| isomer | energy |
|---|---|
| CN/C=C(\C=S)N(C)O | 0 |
| C/N=C/C(=C\S)N(C)O | 7 ± 1 |
| C=N/C=C(/CS)N(C)O | 10 ± 1 |
| C/N=C/C(C=S)N(C)O | 11 ± 1 |
| CNC1ON(C)/C1=C/S | 18 ± 1 |

---

| isomer | energy |
|---|---|
| CC1=C(N=S)C1(F)NC#N | 0 |
| CC1=C2NSN=C=NC12F | 3 ± 2 |
| CC1=C2N=C=NSNC12F | 5 ± 2 |
| CC1=C([NH+]=S)C1(F)[N-]C#N | 16 ± 2 |
| C[C@@]12C(=N)[C@]1(F)N=C2N=S | 23 ± 2 |

---

| isomer | energy |
|---|---|
| CC/N=C(/C)C(N)=O | 0 |
| CC1=NCCC1(N)O | 2 ± 1 |
| C=C1NCCC1(N)O | 9 ± 1 |
| C[C@@]12NCC[C@]1(N)O2 | 15 ± 1 |

---

| isomer | energy |
|---|---|
| N#CC/C(C=O)=C/O | 0 |
| O=CC1=CC=NC1O | 13 ± 1 |
| N#CCC1=COC1O | 30 ± 1 |
| N=C1CC1(C=O)C=O | 38 ± 1 |